Isomers, calculated energies in kcal/mol (gas phase, no zero-point energy; best shapes found; machine-learned potential, ±0.6 kcal/mol)

CC(=O)OCC[C@@H]1N[C@@H]1N  0.0
CC(=O)N[C@H]1N[C@H]1CCO  0.9
C=C(O)N[C@H]1N[C@H]1CCO  25.5

CNB1CC(C)=CO1  0.0
CC1=COBN(C)C1  8.7
C[C@H]1CN2BO[C@@H]1C2  25.5
CC1=CO[BH2-][N+](C)=C1  33.5
C=NBOCC(=C)C  37.2

CCCC(=N)c1ccco1  0.0
CCC(=N)/C=C1\CC=CO1  12.6
CC[C@H]1N[C@@H]1c1ccco1  18.0
CC[CH-]/[NH+]=C/c1ccco1  32.4

C=C(C)/N=C/N  0.0
C=C(C)NC=N  0.9
CC1=NC(N)C1  11.3